Computed activation energies (gas phase, no zero-point energy; closed-shell steps only)

Reactant: CC[C@]1(Cl)C[C@H]1C
Product: C/C=C1\CC1C.Cl
Barrier: 266 ± 2 kJ/mol

Reactant: CC[C@]1(Cl)C[C@H]1C
Product: C=C(C)C(Cl)CC
Barrier: 289 ± 2 kJ/mol

Reactant: CC[C@]1(Cl)C[C@H]1C
Product: CCC1=CC1C.Cl
Barrier: 292 ± 2 kJ/mol

Reactant: CC[C@]1(Cl)C[C@H]1C
Product: C/C=C(\Cl)C(C)C
Barrier: 312 ± 9 kJ/mol

Reactant: CC[C@]1(Cl)C[C@H]1C
Product: C=CC(C)(Cl)CC
Barrier: 313 ± 2 kJ/mol